Reactions found by calculation (gas phase, electronic energies; products apart; machine-learned potential, ±2 kcal/mol)

F[C:3]1(N=[S:4])OC(=[CH2:1])[CH2:2]1>>F[C:3]1=N[S:4][CH2:1]C(=[CH2:2])O1
broken C2–C3; formed C1–S4
barrier 30.8 kcal/mol, ΔE -39.2 kcal/mol

F[C:2]1(N=[S:3])CC(=[CH2:1])[O:4]1>>F[C:2]1=N[S:3][CH2:1]C(=[O:4])C1
broken C2–O4; formed C1–S3
barrier 33.6 kcal/mol, ΔE -53.6 kcal/mol

C=C1C[C:1](F)(N=S)[O:2]1>>C=C(C[C:1](F)=[N+]=S)[O-:2]
broken C1–O2
barrier 34.8 kcal/mol, ΔE 4.2 kcal/mol

C=[C:1]1[CH2:2][C:3](F)(N=S)[O:4]1>>C=[C:1]=[CH2:2].F[C:3](N=S)=[O:4]
broken C1–O4, C2–C3
barrier 64.2 kcal/mol, ΔE 16.3 kcal/mol